Calculated relative energies of isomers, kJ/mol (electronic energies, gas phase; best shapes found; from a machine-learned potential, ±3 kJ/mol)

| isomer | energy |
|---|---|
| [N-]=[N+]=NCc1ccc(N)cc1 | 0 |
| N=N/N=C\c1ccc(N)cc1 | 42 |
| [N-]=[N+]=N/C=C1\C=CC(N)=CC1 | 115 |
| C=C1C=CC(N)=CC1N=[N+]=[N-] | 120 |